Computed reactions, easiest found (gas phase, no zero-point energy; products apart; closed-shell steps only; ±0.03 eV)

**COC(=O)CC(=O)OCF**

| product | barrier (eV) | reaction energy (eV) |
|---|---|---|
| C=O.COC(=O)CC(=O)F | 2.50 | 0.85 |
| CO/C(O)=C/C(=O)OCF | 2.77 | 0.35 |
| COC(=O)/C=C(\O)OCF | 2.95 | 0.36 |
| CO.O=C=CC(=O)OCF | 2.97 | 1.50 |
| O=C1CC(O)(OCF)CO1 | 3.86 | 0.26 |
| COC(=O)C[C]O.O=CF | 4.30 | 2.87 |
| C=O.O=C(C[C]O)OCF | 4.66 | 3.68 |